Calculated reaction energies (electronic energies, gas phase; products apart; closed-shell steps only; machine-learned potential, ±0.6 kcal/mol)

reactant: CO/C(C)=C\SCSC
product: C=C(C)OC.CSC=S
reaction energy: 9.0 kcal/mol

reactant: CO/C(C)=C\SCSC
product: C=S.COC(C)(C)C=S
reaction energy: 25.5 kcal/mol

reactant: CO/C(C)=C\SCSC
product: COC1(C)[CH-][SH+]CSC1
reaction energy: 38.4 kcal/mol

reactant: CO/C(C)=C\SCSC
product: C=[O+][C-](C)CSCSC
reaction energy: 43.1 kcal/mol

---

reactant: C=NC/N=C(\N)NC
product: C=N.C=NC(=N)NC
reaction energy: 23.8 kcal/mol

reactant: C=NC/N=C(\N)NC
product: C=NC/N=C(\[NH-])[NH2+]C
reaction energy: 32.3 kcal/mol

reactant: C=NC/N=C(\N)NC
product: C=NC/N=C(\[NH3+])[N-]C
reaction energy: 37.2 kcal/mol

---

reactant: CC[C@H](C)C[C@@H](S)OC
product: CCC(C)CC=S.CO
reaction energy: 17.6 kcal/mol

reactant: CC[C@H](C)C[C@@H](S)OC
product: CCC(C)C.COC=S
reaction energy: 10.0 kcal/mol